Computed reactions, easiest found (gas phase, no zero-point energy; relative to the pair in contact; products in contact; ±2 kJ/mol)

Reactions of O=C=NCCCO.[Cl-]

| product | barrier (kJ/mol) | reaction energy (kJ/mol) |
|---|---|---|
| N#C[O-].OCCCCl | 149 | 88 |
| O=C=NCCCCl.[OH-] | 374 | 205 |


Reactions of O=C=NCc1ccc(F)cc1.[Cl-]

| product | barrier (kJ/mol) | reaction energy (kJ/mol) |
|---|---|---|
| Fc1ccc(CCl)cc1.N#C[O-] | 123 | 48 |